Easiest reactions found, calculated (gas phase, no zero-point energy; reactants and products apart; from a machine-learned potential)

Reactions of O=C/C=C/c1ccc(F)cc1.O=CO
  O=COC(O)/C=C/c1ccc(F)cc1   Ea = 54 ± 4 kJ/mol   ΔE -32 ± 4 kJ/mol  (addition)
  O[C@@H]1OC=C[C@H](c2ccc(F)cc2)O1   Ea = 136 ± 4 kJ/mol   ΔE 10 ± 4 kJ/mol  ([4+2] cycloaddition)
  O=C/C=C/C1(OC=O)C=CC(F)=CC1   Ea = 241 ± 4 kJ/mol   ΔE 104 ± 4 kJ/mol  (addition)


Reactions of O=C/C=C/C1CO1.O=CO
  O=CO[C@@H](O)/C=C/[C@@H]1CO1   Ea = 70 ± 2 kJ/mol   ΔE -25 ± 2 kJ/mol  (addition)
  O=CO[C@@H](/C=C\O)[C@@H]1CO1   Ea = 112 ± 2 kJ/mol   ΔE -36 ± 2 kJ/mol  (addition)
  O=C(O)[C@@H](/C=C\O)[C@@H]1CO1   Ea = 186 ± 2 kJ/mol   ΔE -81 ± 2 kJ/mol  (addition)
  O=C=C[C@@H](OCO)[C@H]1CO1   Ea = 246 ± 2 kJ/mol   ΔE 58 ± 2 kJ/mol  (addition)


Reactions of CC(=O)O/C=C\C=O.O=CO
  CC(=O)O/C=C\C(O)OC=O   Ea = 53 ± 2 kJ/mol   ΔE -29 ± 2 kJ/mol  (addition)
  CC(O)(OC=O)O/C=C\C=O   Ea = 80 ± 2 kJ/mol   ΔE 7 ± 2 kJ/mol  (addition)
  CC(=O)OC(/C=C\O)OC=O   Ea = 103 ± 2 kJ/mol   ΔE -51 ± 2 kJ/mol  (addition)
  C=C(O/C=C\C=O)OC(O)O   Ea = 191 ± 2 kJ/mol   ΔE 116 ± 2 kJ/mol  (addition)
  CC(=O)OC/C=C\OC(=O)O   Ea = 210 ± 2 kJ/mol   ΔE -82 ± 2 kJ/mol  (addition)
  CC(=O)OC(C=C=O)C(O)O   Ea = 228 ± 2 kJ/mol   ΔE -10 ± 2 kJ/mol  (addition)


Reactions of C#CC/C=C/C=O.C#[N+][O-]
  C#CC[C@@H]1ON=C[C@H]1C=O   Ea = 51 ± 3 kJ/mol   ΔE -178 ± 3 kJ/mol  ([3+2] cycloaddition)
  C#CCC1C=COC=[N+]1[O-]   Ea = 141 ± 3 kJ/mol   ΔE -102 ± 3 kJ/mol  ([4+2] cycloaddition)


Reactions of C#[N+][O-].CC(C)(C)/C=C\C=O
  CC(C)(C)[C@@H]1C=NO[C@@H]1C=O   Ea = 49 ± 3 kJ/mol   ΔE -178 ± 3 kJ/mol  ([3+2] cycloaddition)
  CC(C)(C)/C=C\C=O.[C-]#[N+]O   Ea = 141 ± 4 kJ/mol   ΔE 61 ± 3 kJ/mol  (hydrogen shift, carried by another molecule)


Reactions of C#[N+][O-].O=C/C=C\B(O)O
  O=C[C@@H]1ON=C[C@@H]1B(O)O   Ea = -2 ± 3 kJ/mol   ΔE -194 ± 3 kJ/mol  ([3+2] cycloaddition)
  O=C[C@@H]1C=NO[C@@H]1B(O)O   Ea = 35 ± 3 kJ/mol   ΔE -189 ± 3 kJ/mol  ([3+2] cycloaddition)
  C#N.O=C[C@@H]1O[C@@H]1B(O)O   Ea = 202 ± 9 kJ/mol   ΔE -159 ± 3 kJ/mol


Reactions of C#[N+][O-].O=C/C=C/c1ccccc1
  O=C[C@@H]1ON=C[C@H]1c1ccccc1   Ea = 49 ± 4 kJ/mol   ΔE -160 ± 4 kJ/mol  ([3+2] cycloaddition)
  C1=CC(c2ccccc2)ON=CO1   Ea = 122 ± 4 kJ/mol   ΔE -70 ± 4 kJ/mol  ([4+3] cycloaddition)
  O=C(/C=N\O)/C=C/c1ccccc1   Ea = 155 ± 4 kJ/mol   ΔE -137 ± 4 kJ/mol  (addition)


Reactions of C#[N+][O-].O=C/C=C\c1ccncc1
  O=C[C@@H]1ON=C[C@@H]1c1ccncc1   Ea = 55 ± 4 kJ/mol   ΔE -169 ± 4 kJ/mol  ([3+2] cycloaddition)
  C=NO/C(=C/C=O)c1ccncc1   Ea = 191 ± 9 kJ/mol   ΔE -116 ± 4 kJ/mol  (addition)